Easiest reactions found, calculated (electronic energies, gas phase; products apart; from a machine-learned potential, ±3 kJ/mol)

{"reactant": "CC(CN)(CO)C1(S)NCN1", "reactions_kj_mol": [{"product": "C=N.CC(CN)(CO)C(=N)S", "reaction_energy": 3, "barrier": 212, "type": "retro-[2+2] cycloaddition"}, {"product": "CC(CN)(CO)C(=N)NCS", "reaction_energy": -107, "barrier": 226}]}